Loss of ammonia, calculated (gas phase, electronic energies; closed-shell steps only; machine-learned potential, ±0.6 kcal/mol)

(barrier; kcal/mol)
C/C=C/C#CC(C)(N)OC | C=C(C#C/C=C/C)OC.N | 73.8
NC#C[C@]1(O)N[C@]1(N)CO | N.NC#CC1(O)N=C1CO | 52.6
CCC(C)C(=N)N | CCC(C)=C=N.N | 83.0
C=C[C@](C)(N)[C@H](C)CF | C=C/C(C)=C(\C)CF.N | 74.7
CC(C)(N)CCCO | CC(C)=CCCO.N | 75.9
NC[C@H](N)C[C@H](N)F | N.NC/C=C/C(N)F | 73.3
CCC(C)C(=N)N | CCC(C)C#N.N | 65.4
CCC(=O)C(C)(N)C=O | C=C(C=O)C(=O)CC.N | 66.9
CO[C@H](Cl)[SiH2][C@@](C)(N)N(C)[SiH3] | C=C([SiH2]C(Cl)OC)N(C)[SiH3].N | 71.5
C[C@H](O)[C@H](NN)[C@@H](O)F | C[C@H](O)C(=N)[C@@H](O)F.N | 66.6
CCC(CN)NCF | C=C(CC)NCF.N | 74.2
CNO[C@H]1CCC[C@@H]1N | CNOC1=CCCC1.N | 75.0